Addition, calculated barrier and reaction energy (electronic energies, gas phase; relative to separate molecules; closed-shell steps only; from a machine-learned potential, ±0.8 kcal/mol)

barrier, reaction energy in kcal/mol
- CC(=O)NCC#N.O=CO → CC(O)(NCC#N)OC=O: 11.0, 4.5
- C=CCOPO.SC1=CC=CC1 → C[C@H](COPO)[C@@H]1C=CCC1=S: 19.5, -26.3
- C=COC.CNC(C)=O → C/N=C(/C)OC(C)OC: 43.3, -1.8
- C=C=C/C=C/C.C[Si]1(C)CCC1 → C=C(/C=C\CC)C1CC[Si]1(C)C: 53.2, -34.0
- NC(=O)Cc1ccncc1.P → NC(Cc1ccncc1)OP: 63.6, -2.0
- CNC.NC(=O)CC1CC1 → CNCOC(N)CC1CC1: 82.3, 9.8